Partners for FC(F)c1ccco1: lowest computed barriers found (electronic energies, gas phase; relative to separate molecules; machine-learned potential, ±0.8 kcal/mol)

| partner | products | barrier (kcal/mol) | reaction energy (kcal/mol) |
|---|---|---|---|
| formonitrile oxide | FC(F)[C@]12C=NO[C@H]1C=CO2 | 15.8 | -30.7 |
| methyl vinyl ether | CO[C@H]1C[C@@]2(C(F)F)C=C[C@@H]1O2 | 26.1 | -12.6 |
| N,N-dimethylvinylamine | CN(C)[C@H]1C[C@]2(C(F)F)C=C[C@H]1O2 | 28.6 | -10.4 |
| 2-methoxybutadiene | C=C[C@]1(OC)C[C@H]2C=C[C@]1(C(F)F)O2 | 28.9 | -5.0 |
| hydrogen cyanide | FC(F)[C@]12C=C[C@H](C=N1)O2 | 33.6 | 13.3 |
| phosphine | FC(F)[C@H]1C=C[C@H](P)O1 | 43.8 | -5.6 |